Isomers by computed energy, kcal/mol (gas phase, electronic energies; best shapes found; ±0.6 kcal/mol)

CCCC(S)(/C=C/N=N)CC  0.0
CC[C@H]1[C@@H](/C=N\N)[C@]1(S)CC  1.6
CCC[C@]1(S)C[C@@H](N=N)[C@@H]1C  3.5
CCCC(S)(C=C=NN)CC  9.5

C=C/C(C=O)=C\N  0.0
C/C=C(\C=N)C=O  4.2
CC1NC=C1C=O  19.5
CC1OC=C1C=N  25.2